Isomers, calculated energies in eV (electronic energies, gas phase; best shapes found; ±0.03 eV)

| isomer | energy |
|---|---|
| CCC(CO)C(C)=N | 0.00 |
| C=C(CC)C(C)(N)O | 0.04 |
| CC/C(CO)=C(/C)N | 0.14 |
| CC[C@@]1([C@H](C)N)CO1 | 0.70 |

| isomer | energy |
|---|---|
| CC/C(C)=C(\N)CC | 0.00 |
| C/C=C(/N)C(C)CC | 0.08 |
| CCC(C)C1(N)CC1 | 0.50 |
| CC[C@@H](C)[C@]1([NH3+])[CH-]C1 | 3.63 |

| isomer | energy |
|---|---|
| C#COC(=O)C(=O)NC | 0.00 |
| C#COC(=O)C(=O)CN | 0.68 |
| O=C=CNCC(O)=C=O | 0.83 |
| C#COC(=O)C1(O)CN1 | 1.36 |
| C#CO/C([O-])=C(/O)[NH+]=C | 1.65 |
| C#CO/C([O-])=C(\O)[NH+]=C | 1.67 |

| isomer | energy |
|---|---|
| C=C(C)/C(NC=N)=C(\C)C=O | 0.00 |
| C=C(C)/C(NC=N)=C(/C)C=O | 0.11 |
| C=C(C)C1(/N=C/N)OC=C1C | 1.05 |
| C=C(C)C1(NC=N)OC=C1C | 1.24 |
| C=C1CNCNC12OC=C2C | 1.31 |

| isomer | energy |
|---|---|
| C[BH-](C)C(Cl)[N+]#N | 0.00 |
| CB(C)C(Cl)[NH+]=[N-] | 0.04 |
| CBC(Cl)[N+](C)=[N-] | 0.74 |

| isomer | energy |
|---|---|
| CC1=C(S)C(CO)CC1 | 0.00 |
| C=C(C)C(=S)C(C)CO | 0.63 |
| C=C(C)C(C)(S)/C=C/O | 0.82 |
| C=C(C)[C@@]1(S)C[C@@H]1CO | 1.12 |
| CC(C)=C(S)CC1CO1 | 1.30 |